Easiest reactions found, calculated (gas phase, electronic energies; reactants and products apart; ±0.6 kcal/mol)

**Br.CCC(C)=C=O**
* CCC(C)C(=O)Br, energy change -31.8 kcal/mol, Ea = 8.8 kcal/mol  (addition)
* CCC(C)Br.[C-]#[O+], energy change -22.4 kcal/mol, Ea = 28.8 kcal/mol

**C=C(CN)CCC(=N)CS**
* C=C(CN)CNC(=C)CS, energy change 7.1 kcal/mol, Ea = 46.1 kcal/mol  ([3,3] sigmatropic shift)
* CC1(CN)CCC(CS)=N1, energy change -20.8 kcal/mol, Ea = 72.6 kcal/mol